Computed reactions and their energies (electronic energies, gas phase; reactants and products apart; closed-shell steps only; machine-learned potential)

{
  "reactant": "CNC#CCO.N=C(N)N1SC=C1N",
  "reactions_kj_mol": [
    {
      "product": "CN=C=CCO.N=C(N)N1SCC1=N",
      "reaction_energy": -97,
      "error": 4
    }
  ]
}

---

{
  "reactant": "C#C/C(C)=C/S.N=C[C@@H]1[C@H]2O[C@@H]12",
  "reactions_kj_mol": [
    {
      "product": "CC1=C=CN[C@@H]([C@H]2[C@@H]3O[C@@H]32)[C@H]1S",
      "reaction_energy": -49,
      "error": 4,
      "type": "[4+2] cycloaddition"
    }
  ]
}

---

{
  "reactant": "CCCOC/C=C(\\N)S",
  "reactions_kj_mol": [
    {
      "product": "CCCOC/C=C(\\[NH3+])[S-]",
      "reaction_energy": 74,
      "error": 3,
      "type": "[1,3] hydrogen shift"
    },
    {
      "product": "C=CC(=N)S.CCCO",
      "reaction_energy": 51,
      "error": 3
    },
    {
      "product": "CCCOCCC(N)=S",
      "reaction_energy": -73,
      "error": 3,
      "type": "[1,3] hydrogen shift"
    },
    {
      "product": "C=CC(N)S.CCC=O",
      "reaction_energy": 48,
      "error": 3
    },
    {
      "product": "CCCO/C=C/C(=N)S.[H][H]",
      "reaction_energy": 110,
      "error": 3,
      "type": "loss of hydrogen"
    },
    {
      "product": "CCCOCC=C=N.S",
      "reaction_energy": 119,
      "error": 3,
      "type": "loss of hydrogen sulfide"
    },
    {
      "product": "C=CC.N/C(S)=C\\CO",
      "reaction_energy": 73,
      "error": 3,
      "type": "loss of propene"
    }
  ]
}

---

{
  "reactant": "CCC(C#CO)C=O",
  "reactions_kj_mol": [
    {
      "product": "CC[C@@H]1C(=C=O)[C@H]1O",
      "reaction_energy": -24,
      "error": 1
    },
    {
      "product": "CCc1coc(O)c1",
      "reaction_energy": -180,
      "error": 1
    },
    {
      "product": "CCC1=C=C(O)OC1",
      "reaction_energy": 12,
      "error": 1
    },
    {
      "product": "C=C.O=CC=C=CO",
      "reaction_energy": 70,
      "error": 2,
      "type": "loss of ethylene"
    },
    {
      "product": "CCC(C=O)C=C=O",
      "reaction_energy": -126,
      "error": 1
    }
  ]
}

---

{
  "reactant": "BNC(C#N)/C(=C\\O)CC",
  "reactions_kj_mol": [
    {
      "product": "BN/C=C(/C=O)CC.C#N",
      "reaction_energy": 33,
      "error": 3,
      "type": "loss of hydrogen cyanide"
    },
    {
      "product": "BNC1C(=N)OC=C1CC",
      "reaction_energy": -19,
      "error": 3
    },
    {
      "product": "C=C(CC)C(C#N)NBO",
      "reaction_energy": -188,
      "error": 3
    },
    {
      "product": "CC[C@@H]1[CH-][OH+]BN[C@@H]1C#N",
      "reaction_energy": 138,
      "error": 3
    },
    {
      "product": "BNC=C=N.CC=C=CO",
      "reaction_energy": 274,
      "error": 3
    }
  ]
}

---

{
  "reactant": "CNC(Br)(Br)C(=N)OC",
  "reactions_kj_mol": [
    {
      "product": "Br.C/N=C(\\Br)C(=N)OC",
      "reaction_energy": 39,
      "error": 3,
      "type": "loss of hydrogen bromide"
    },
    {
      "product": "CNC(=O)C(Br)(Br)NC",
      "reaction_energy": -84,
      "error": 3,
      "type": "[1,3] shift of a group"
    },
    {
      "product": "C=N.COC(N)=C(Br)Br",
      "reaction_energy": 144,
      "error": 3
    },
    {
      "product": "CN(C)C(Br)(Br)C(=N)O",
      "reaction_energy": -13,
      "error": 3
    }
  ]
}

---

{
  "reactant": "CCN(S)CF.S=CCC(S)Cl",
  "reactions_kj_mol": [
    {
      "product": "CCN(CF)S[C@@H](S)C[C@@H](S)Cl",
      "reaction_energy": -92,
      "error": 4,
      "type": "addition"
    },
    {
      "product": "CCN(CF)SSCCC(S)Cl",
      "reaction_energy": -141,
      "error": 4,
      "type": "addition"
    },
    {
      "product": "CC(S)Cl.CCN(CF)SC=S",
      "reaction_energy": -36,
      "error": 4
    }
  ]
}

---

{
  "reactant": "CC(Br)CCP",
  "reactions_kj_mol": [
    {
      "product": "Br.C=CCCP",
      "reaction_energy": 101,
      "error": 2,
      "type": "loss of hydrogen bromide"
    },
    {
      "product": "Br.C/C=C/CP",
      "reaction_energy": 89,
      "error": 2,
      "type": "loss of hydrogen bromide"
    },
    {
      "product": "CCC(Br)CP",
      "reaction_energy": 4,
      "error": 2
    },
    {
      "product": "Br.CC1CCP1",
      "reaction_energy": 73,
      "error": 2,
      "type": "loss of hydrogen bromide"
    },
    {
      "product": "PCCCCBr",
      "reaction_energy": 11,
      "error": 2
    },
    {
      "product": "CCCCPBr",
      "reaction_energy": -65,
      "error": 2
    }
  ]
}

---

{
  "reactant": "C#CC(=O)N(C)CNC",
  "reactions_kj_mol": [
    {
      "product": "CN1CNCC=C=C1O",
      "reaction_energy": 48,
      "error": 3
    }
  ]
}

---

{
  "reactant": "COCSS.CS/N=C\\N=O",
  "reactions_kj_mol": [
    {
      "product": "COCSS[S+](C)/N=C\\[N-]O",
      "reaction_energy": -81,
      "error": 9,
      "type": "addition"
    }
  ]
}

---

{
  "reactant": "C=C=NC(=S)COC",
  "reactions_kj_mol": [
    {
      "product": "C#C/N=C(\\S)COC",
      "reaction_energy": 38,
      "error": 2,
      "type": "[1,5] hydrogen shift"
    },
    {
      "product": "C=C/N=C1/SC1OC",
      "reaction_energy": 0,
      "error": 2
    },
    {
      "product": "COCC(=S)CC#N",
      "reaction_energy": -106,
      "error": 2,
      "type": "[1,3] shift of a group"
    }
  ]
}

---

{
  "reactant": "C1=C2OC(C1)S2.CNC1(C)CC1",
  "reactions_kj_mol": [
    {
      "product": "C[NH+](/C([O-])=C/CC=S)C1(C)CC1",
      "reaction_energy": -358,
      "error": 9
    }
  ]
}